[R]C=CC=O with phosphine (addition): computed barriers against R (gas phase, electronic energies; relative to separate molecules; lowest routes found; ±2 kJ/mol)

R = carbamoyl: NC(=O)/C=C/C=O.P → NC(=O)C(P)CC=O

R,barrier relative to R = H / kJ/mol,reaction energy / kJ/mol
carbamoyl,+11,-96
H,0,-93
acetyl,-19,-101
methylthio,+10,-68
4-(trifluoromethyl)phenyl,-8,-77
fluoro,-7,-86
trifluoromethyl,-33,-104
(R = H: 184 kJ/mol)